Lowest calculated barriers found (electronic energies, gas phase; products apart)

From C[C@@H]1N=C[C@H]1CC=O

| product | barrier (kJ/mol) | reaction energy (kJ/mol) | kind |
|---|---|---|---|
| C/C=N/C=C/CC=O | 139 ± 2 | -32 ± 2 | ring opening |
| C/C=N\C=C/CC=O | 181 ± 2 | -22 ± 2 | ring opening |
| CC1=N[C@H]2OCC[C@@H]12 | 198 ± 2 | -33 ± 2 |  |
| C#N.C/C=C/CC=O | 222 ± 9 | 5 ± 2 | retro-[2+2] cycloaddition |
| C[C@@H]1N[C@H]2OC=C[C@@H]12 | 286 ± 2 | -12 ± 2 |  |
| C[C@@H]1N=C[C@H]1/C=C/O | 292 ± 2 | 32 ± 2 | [1,3] hydrogen shift |
| C=C=O.CC1C=CN1 | 321 ± 2 | 130 ± 2 | loss of ketene |